Calculated relative energies of isomers, kJ/mol (electronic energies, gas phase; best shapes found; machine-learned potential, ±3 kJ/mol)

| isomer | energy |
|---|---|
| CC(O)CNC(=S)C(=N)N | 0 |
| CC(O)C/N=C(/S)C(=N)N | 83 |
| CC(O)C/N=C1/SC1(N)N | 149 |

---

| isomer | energy |
|---|---|
| CC/N=C(/Br)CC=C=NS | 0 |
| C#CN(S)C1(Br)CN1CC | 154 |
| C=C=[N+]([S-])C1(Br)CN1CC | 176 |
| C#C[NH+](S)C1(Br)[CH-]N1CC | 524 |

---

| isomer | energy |
|---|---|
| C=C(B(O)NC)C(C)=O | 0 |
| C=C(BO)C(=O)N(C)C | 116 |
| C=C1B(O)ON(C)C1C | 141 |
| C=NC(C)(O)C(=C)BO | 193 |
| C=C(BO)/C(C)=[N+](/C)[O-] | 313 |
| C=C(BO)C(=C)N(C)O | 358 |
| C=C(BO)C1(C)ON1C | 372 |

---

| isomer | energy |
|---|---|
| CCC1=N[C@H]1[C@@H](C)CF | 0 |
| CC[C@]12N[C@H]1[C@@H](C)[C@@H]2F | 3 |
| CCC1=[NH+][CH-][C@@H](C)[C@@H]1F | 7 |